Calculated relative energies of isomers, kJ/mol (electronic energies, gas phase; best shapes found; from a machine-learned potential)

| isomer | energy |
|---|---|
| O/C=C1\OC(F)=CS1 | 0 |
| O=C[C@]12O[C@@H](F)[C@H]1S2 | 41 ± 2 |
| O[C]C1OC(F)=CS1 | 178 ± 2 |
| OC1[C]OC(F)=CS1 | 189 ± 2 |
| [O-]/C=C1\[OH+]C(F)=CS1 | 278 ± 3 |

| isomer | energy |
|---|---|
| C/C=C(\CC(C)=O)[SiH2]O | 0 |
| C/C=C1\OC(C)(C)O[SiH2]1 | 37 ± 3 |
| C/C=C1\OC(C)CO[SiH2]1 | 76 ± 3 |
| C=C(C)O/C(=C\C)[SiH2]O | 85 ± 3 |

| isomer | energy |
|---|---|
| N[C@H]1COC2=NCC[C@@H]21 | 0 |
| CC/N=C1\C=C(N)CO1 | 11 ± 3 |
| CC/N=C1\CC(=N)CO1 | 32 ± 3 |
| C/C=N\C1=CC(N)CO1 | 75 ± 3 |
| CC/N=C(\C=C=N)OC | 115 ± 3 |
| CCN=C=CC(N)C=O | 121 ± 3 |
| NC1C=C(N2CC2)OC1 | 144 ± 3 |

| isomer | energy |
|---|---|
| C[C@H]1CCC[C@@H](Cl)C1 | 0 |
| ClCCC1CCCC1 | 41 ± 2 |
| C=CCC(C)CCCl | 104 ± 2 |
| CC(CCCl)C1CC1 | 123 ± 2 |

| isomer | energy |
|---|---|
| CC#CC1=NOC(C)C1 | 0 |
| CC#C/C(=C/CC)N=O | 112 ± 3 |
| CC=C=C(N=O)C1CC1 | 151 ± 3 |
| C=C=C=C(CCC)N=O | 157 ± 9 |
| C=C=C1/C(=C/CC)N1O | 248 ± 3 |

| isomer | energy |
|---|---|
| CC1=C(F)CN(C)SC1CCl | 0 |
| C/C(F)=C1/CN(C)SC1CCl | 6 ± 3 |
| C/N=C/C(F)=C(/C)C(S)CCl | 12 ± 3 |
| CC1=C(F)CN(C)SCC1Cl | 17 ± 3 |
| C/N=C\C(F)=C(\C)C(S)CCl | 28 ± 3 |
| C=NS[C@H](CCl)[C@H](C)C(=C)F | 47 ± 3 |